Easiest reactions found, calculated (electronic energies, gas phase; products apart; ±0.7 kcal/mol)

Reactions of CC(=O)C(C)(N)OC(N)=O
→ CC(=N)C(C)=O.NC(=O)O: barrier 21.7 kcal/mol, ΔE = 12.0 kcal/mol
→ C=C(N)C(C)=O.NC(=O)O: barrier 32.7 kcal/mol, ΔE = 12.6 kcal/mol
→ C[C@@]1(N)OC(=N)O[C@@]1(C)O: barrier 52.5 kcal/mol, ΔE = 13.3 kcal/mol
→ CC(=O)C(C)(N)OC(=N)O: barrier 52.6 kcal/mol, ΔE = 20.5 kcal/mol